Calculated reactions (gas phase, no zero-point energy; relative to separate molecules; closed-shell steps only; machine-learned potential)

reactant: CN(C)[CH3:2].N=C[N+](=O)[O-:1]
product: C[N+](C)=[CH2:2].N=CN([O-])[OH:1]
bonds: broken C2–H3; formed O1–H3
barrier: 47.9 ± 2.1 kcal/mol


reactant: C[N:2](C)C.N=C[SH:1]
product: C[NH+:2](C)C.N=C[S-:1]
bonds: broken S1–H3; formed H3–N2
barrier: -6.7 ± 0.5 kcal/mol

reactant: CN(C)C.N=[CH:1][SH:2]
product: CN(C)C.[NH+]#[C-:1].[SH2:2]
bonds: broken C1–S2, C1–H3; formed S2–H3
barrier: 42.5 ± 0.5 kcal/mol


reactant: C[P:4](C)C.[CH:1](=[NH:2])[SiH3:3]
product: C[P:4]1(C)(C)[NH:2][CH2:1][SiH2:3]1
bonds: broken Si3–H5; formed C1–H5, N2–P4, Si3–P4
barrier: 50.2 ± 0.5 kcal/mol

reactant: C[P:3](C)[CH3:4].[SiH3][CH:1]=[NH:2]
product: C[P:3](C)[CH:1]([SiH3])[NH:2][CH3:4]
bonds: broken P3–C4; formed C1–P3, N2–C4
barrier: 64.9 ± 0.6 kcal/mol

reactant: CP(C)[CH3:3].N=[CH:1][SiH3:2]
product: CP(C)[CH2:3][SiH3:2].N=[CH2:1]
bonds: broken C1–Si2, C3–H4; formed C1–H4, Si2–C3
barrier: 82.6 ± 0.5 kcal/mol

reactant: CP(C)[CH3:3].[SiH3][CH:1]=[NH:2]
product: CP(C)[CH2:3][CH:1]([SiH3])[NH2:2]
bonds: broken C3–H4; formed C1–C3, N2–H4
barrier: 84.0 ± 0.5 kcal/mol


reactant: CP(C)[CH3:3].C[C:1](OC=N)=[O:2]
product: CP(C)[CH2:3][C:1](C)(OC=N)[OH:2]
bonds: broken C3–H4; formed C1–C3, O2–H4
barrier: 82.5 ± 0.7 kcal/mol


reactant: CN(C)[CH:1]=[NH:2].CP(C)[CH3:3]
product: CN(C)[CH:1]([NH2:2])[CH2:3]P(C)C
bonds: broken C3–H4; formed C1–C3, N2–H4
barrier: 59.5 ± 0.7 kcal/mol


reactant: C(=[CH2:3])[OH:4].CN(C)[CH:1]=[NH:2]
product: CN(C)[CH:1]([NH2:2])[CH2:3]C=[O:4]
bonds: broken O4–H5; formed C1–C3, N2–H5
barrier: 10.7 ± 0.6 kcal/mol

reactant: C(=[CH2:1])[OH:2].CN(C)C=N
product: C([CH3:1])=[O:2].CN(C)C=N
bonds: broken O2–H3; formed C1–H3
barrier: 21.7 ± 0.6 kcal/mol

reactant: C[N:2](C)[CH:1]=N.O[CH:4]=[CH2:3]
product: C[N:2](C)[CH:4](O)[CH2:3][CH:1]=N
bonds: broken C1–N2; formed C1–C3, N2–C4
barrier: 49.2 ± 0.6 kcal/mol


reactant: C(=[CH2:3])[OH:4].O[CH:1]=[NH:2]
product: O[CH:1]([NH2:2])[CH2:3]C=[O:4]
bonds: broken O4–H5; formed C1–C3, N2–H5
barrier: 21.8 ± 0.4 kcal/mol

reactant: C(=[NH:1])[OH:2].O[CH:4]=[CH2:3]
product: O[CH:4]([NH:1]C=[O:2])[CH3:3]
bonds: broken O2–H5; formed N1–C4, H5–C3
barrier: 32.1 ± 0.4 kcal/mol

reactant: OC=[NH:1].O[CH:3]=[CH2:2]
product: O/C=[N:1]/[CH:3](O)[CH3:2]
bonds: broken N1–H4; formed N1–C3, H4–C2
barrier: 57.0 ± 0.4 kcal/mol

reactant: N=C[OH:1].O[CH:3]=[CH2:2]
product: N=C[O:1][CH2:2][CH2:3]O
bonds: broken O1–H4; formed O1–C2, H4–C3
barrier: 65.2 ± 0.4 kcal/mol


reactant: C(=[CH2:3])[OH:4].C[C:1](C=N)=[O:2]
product: C[C:1](C=N)([OH:2])[CH2:3]C=[O:4]
bonds: broken O4–H5; formed C1–C3, O2–H5
barrier: 15.4 ± 0.6 kcal/mol

reactant: C(=[CH2:3])[OH:4].CC(=O)[CH:1]=[NH:2]
product: CC(=O)[CH:1]([NH2:2])[CH2:3]C=[O:4]
bonds: broken O4–H5; formed C1–C3, N2–H5
barrier: 16.7 ± 0.6 kcal/mol

reactant: N=CC([CH3:1])=[O:2].O[CH:4]=[CH2:3]
product: N=CC(=[CH2:1])[O:2][CH:4](O)[CH3:3]
bonds: broken C1–H5; formed O2–C4, H5–C3
barrier: 36.2 ± 0.6 kcal/mol

reactant: C(=[CH2:3])[OH:4].CC(=O)[CH:1]=[NH:2]
product: CC(=O)[CH2:1][NH:2][CH2:3]C=[O:4]
bonds: broken O4–H5; formed C1–H5, N2–C3
barrier: 38.6 ± 0.6 kcal/mol

reactant: C(=[CH2:3])[OH:4].C[C:1](C=N)=[O:2]
product: C[CH:1](C=N)[O:2][CH2:3]C=[O:4]
bonds: broken O4–H5; formed C1–H5, O2–C3
barrier: 45.6 ± 0.6 kcal/mol